[1,3] hydrogen shift, calculated reaction energy and barrier (gas phase, no zero-point energy; closed-shell steps only; from a machine-learned potential, ±0.6 kcal/mol)

reaction energy, barrier in kcal/mol
C[C@@H]1C[C@](S)(CBr)N1 → C[C@@H]1C[C@]([S-])(CBr)[NH2+]1: 10, 27
CCON(CS)C(C)O → CCO[NH+](C[S-])C(C)O: 21, 32
N#CC(=S)CN → N#C/C(S)=C\N: -10, 55
CC#CC1[SiH2]OSC1=S → CC#CC1=C(S)SO[SiH2]1: -1, 57
CC(C=O)C(=O)CS → CC(C=O)/C(O)=C\S: 9, 66
C=C(N)CSC → CSCC(C)=N: -2, 68
CCC#CC(=O)CN → CCC#C/C(O)=C\N: 7, 68
COOC(C)=C=CC(=O)OC → COOC(C)=C=C=C(O)OC: 35, 71
O=C1[SiH2]C=C1O → O=C1C[SiH2]C1=O: 6, 76
NC1CC=C=C(Cl)C1=O → NC1=C(O)C(Cl)=C=CC1: 4, 80